Retro-[2+2] cycloaddition: 12 computed examples (gas phase, electronic energies; closed-shell steps only; from a machine-learned potential)

barrier in kcal/mol
- C=CC(SC#N)C1CCC1 → C=C.C=CC(C=C)SC#N: 69.3 ± 2.1
- C=C1NC(C(=S)C(=O)F)O1 → C=C=N.O=CC(=S)C(=O)F: 45.8 ± 0.7
- COC(Br)(C#N)C1=COC1 → C#CC(Br)(C#N)OC.C=O: 72.7 ± 0.7
- CP1CCC12CCC2 → C=C.CP=C1CCC1: 64.3 ± 2.1
- C[C@@H]1[C@H]2OC[C@@]12C#N → C=O.CC1C=C1C#N: 66.2 ± 2.1
- CC(=S)C[C@@]1(C)CO[C@H]1C → C/C=C(/C)CC(C)=S.C=O: 61.7 ± 0.7
- COC1CCP1 → C=COC.C=P: 68.5 ± 2.0
- CC(=N)C1=C(C)OC1 → C=O.CC#CC(C)=N: 82.1 ± 0.6
- COC1(C(Br)=C=O)CCO1 → C=C.COC(=O)C(Br)=C=O: 53.4 ± 0.7
- C[C@@H]1[C@H](N)C[C@@]1(C)N → C/C=C\N.C=C(C)N: 67.3 ± 2.1
- C[C@@H]1CN([C@@H](C)ON)O1 → C=NC(C)ON.CC=O: 35.6 ± 2.1
- C=C=C1OCS1 → C=C=C=O.C=S: 45.7 ± 0.5